Calculated reactions, lowest barriers found (gas phase, electronic energies; products apart; closed-shell steps only)

reaction, reaction energy, barrier (kcal/mol)
N#Cc1ccc([C@H](O)[C@H](O)CC2CC2)cc1>>CC/C=C\[C@@H](O)[C@@H](O)c1ccc(C#N)cc1  -6 ± 1  81 ± 2
C=N[C@](N)(C=N)[C@H](C)CS>>CC1CSCN=C1C=N.N  -9 ± 1  29 ± 1
C=N[C@](N)(C=N)[C@H](C)CS>>C=CCS.C=N/C(N)=C/N  22 ± 1  52 ± 1
C=N[C@](N)(C=N)[C@H](C)CS>>C=NC(N)(C=N)C(=C)C.S  20 ± 1  76 ± 1